Calculated reactions, lowest barriers found (gas phase, no zero-point energy; products apart; ±0.03 eV)

# CNBC(=C=C=CO)[SiH2]N

| product | barrier (eV) | reaction energy (eV) | kind |
|---|---|---|---|
| CNBC(=C=CC=O)[SiH2]N | 2.02 | -0.82 | [1,3] hydrogen shift |
| C#CC#CBNC.N[SiH2]O | 2.23 | -0.24 |  |